Computed reactions, easiest found (gas phase, electronic energies; products apart; closed-shell steps only)

CC[C@@](CN)(CS)[C@H]1CCN1
* CCC(CN)(CS)CCC=N, activation energy 301 ± 9 kJ/mol   ΔE -55 ± 3 kJ/mol

* * *

C=C[C@@](C)(F)O[C@@]1(C)NO1
* CC(=O)ONC/C=C(/C)F, activation energy 195 ± 3 kJ/mol   ΔE -101 ± 3 kJ/mol
* C=CC(C)(F)OC(=C)NO, activation energy 248 ± 3 kJ/mol   ΔE +7 ± 3 kJ/mol
* C=CC(C)(F)ONC(C)=O, activation energy 262 ± 3 kJ/mol   ΔE -105 ± 3 kJ/mol
* C=C=C(C)OC1(C)NO1.F, activation energy 268 ± 3 kJ/mol   ΔE +130 ± 3 kJ/mol  (loss of hydrogen fluoride)

* * *

C[C@@]1(N=C=O)CC[C@H]1F
* C=CC(F)/C(C)=N\C=O, activation energy 304 ± 9 kJ/mol   ΔE +67 ± 3 kJ/mol
* C=C(F)C(C)(C)N=C=O, activation energy 387 ± 9 kJ/mol   ΔE -8 ± 3 kJ/mol

* * *

C=C=C=C(C)SCBr
* C=CC#CC.S=CBr, activation energy 169 ± 2 kJ/mol   ΔE +66 ± 2 kJ/mol
* C=C(C#CC)SCBr, activation energy 251 ± 2 kJ/mol   ΔE -31 ± 2 kJ/mol  ([1,5] hydrogen shift)
* CC#C[C-](C)/[S+]=C/Br, activation energy 267 ± 2 kJ/mol   ΔE +100 ± 2 kJ/mol  ([1,6] hydrogen shift)

* * *

NC1=CNCC1F
* F.Nc1cc[nH]c1, activation energy 158 ± 2 kJ/mol   ΔE -38 ± 2 kJ/mol  (loss of hydrogen fluoride)
* NC1=C(F)CN=C1.[H][H], activation energy 289 ± 2 kJ/mol   ΔE +115 ± 2 kJ/mol  (loss of hydrogen)
* C=[NH+][CH-]/C(N)=C/F, activation energy 294 ± 2 kJ/mol   ΔE +168 ± 2 kJ/mol  (ring opening)
* N=C=CNCCF, activation energy 463 ± 2 kJ/mol   ΔE +116 ± 2 kJ/mol

* * *

O=C1CC(=S)CS1
* O=C1C=C(S)CS1, activation energy 233 ± 2 kJ/mol   ΔE -20 ± 2 kJ/mol  ([1,3] hydrogen shift)
* O=C=CC(=S)CS, activation energy 238 ± 2 kJ/mol   ΔE +86 ± 2 kJ/mol
* O=C1CC(S)=CS1, activation energy 247 ± 2 kJ/mol   ΔE +3 ± 2 kJ/mol  ([1,3] hydrogen shift)
* OC1=CC(=S)CS1, activation energy 284 ± 2 kJ/mol   ΔE +23 ± 2 kJ/mol  ([1,3] hydrogen shift)
* O=CCC(=S)C=S, activation energy 322 ± 2 kJ/mol   ΔE +117 ± 2 kJ/mol
* C=C1OC(=S)CS1, activation energy 364 ± 2 kJ/mol   ΔE +72 ± 2 kJ/mol  ([1,3] shift of a group)